Calculated reaction energies (gas phase, electronic energies; relative to the pair in contact; products in contact; ±0.9 kcal/mol)

reactant: C[O-].FC(F)c1ccccc1
product: CO.F[C-](F)c1ccccc1
reaction energy: +8 kcal/mol

reactant: C[O-].FC(F)c1ccccc1
product: COC1C=C[C-](C(F)F)C=C1
reaction energy: +9 kcal/mol

reactant: C[O-].FC(F)c1ccccc1
product: COC(F)c1ccccc1.[F-]
reaction energy: -23 kcal/mol

---

reactant: CSc1ccccc1.[Cl-]
product: CCl.[S-]c1ccccc1
reaction energy: +20 kcal/mol

reactant: CSc1ccccc1.[Cl-]
product: C[S-].Clc1ccccc1
reaction energy: +35 kcal/mol

---

reactant: CS(=O)(=O)c1ccccc1.[CH2-]C#N
product: CS(=O)([O-])=C1C=CC=CC1CC#N
reaction energy: -8 kcal/mol

reactant: CS(=O)(=O)c1ccccc1.[CH2-]C#N
product: C=S(=O)([O-])c1ccccc1.CC#N
reaction energy: -3 kcal/mol

reactant: CS(=O)(=O)c1ccccc1.[CH2-]C#N
product: CS(=O)[O-].N#CCc1ccccc1
reaction energy: -32 kcal/mol

reactant: CS(=O)(=O)c1ccccc1.[CH2-]C#N
product: CC#N.CS(=O)(=O)c1cc[c-]cc1
reaction energy: +17 kcal/mol

reactant: CS(=O)(=O)c1ccccc1.[CH2-]C#N
product: CC#N.CS(=O)([O-])=C1C=C=CC=C1
reaction energy: +17 kcal/mol

reactant: CS(=O)(=O)c1ccccc1.[CH2-]C#N
product: CCC#N.O=S([O-])c1ccccc1
reaction energy: -32 kcal/mol

reactant: CS(=O)(=O)c1ccccc1.[CH2-]C#N
product: CS(=O)c1ccccc1.N#CC[O-]
reaction energy: +2 kcal/mol